Calculated reactions (gas phase, no zero-point energy; relative to separate molecules; closed-shell steps only; from a machine-learned potential)

reactant: O=C1[C@H](S)[C@@H]1[OH:1].O=[C:2](C1CP1)[Cl:3]
product: O=C1[C@H](S)[C@@H]1[O:1][C:2](=O)[C@H]1CP1.[ClH:3]
bonds: broken O1–H4, C2–Cl3; formed O1–C2, H4–Cl3
barrier: 1.01 ± 0.04 eV

reactant: ClC(=[O:3])[CH:4]1CP1.O[C@H]1[C@@H](S)[C:2]1=[O:1]
product: O[C@H]1[C@@H](S)[C@:2]1([OH:1])[O:3]/C(Cl)=[C:4]1/CP1
bonds: broken C4–H5; formed O1–H5, C2–O3
barrier: 1.34 ± 0.04 eV

reactant: C[C:1]1=C(N)[C:2](C)([SiH3:3])C[NH:4]1
product: C[CH:1]1C(N)=[C:2](C)C[N:4]1[SiH3:3]
bonds: broken C2–Si3, N4–H5; formed C1–H5, Si3–N4
barrier: 3.12 ± 0.03 eV

reactant: CC1([SiH3:3])CN[C:1](C)=[C:2]1N
product: C[C@]12CN[C@:1](C)([C@@H:2]1N)[SiH2:3]2
bonds: broken Si3–H4; formed C1–Si3, C2–H4
barrier: 3.27 ± 0.03 eV

reactant: CC1=[C:1]([NH2:2])[C:3](C)([SiH3])CN1
product: CC(NC[CH:3](C)[SiH3])=[C:1]=[NH:2]
bonds: broken C1–C3, N2–H4; formed C3–H4
barrier: 4.43 ± 0.03 eV

reactant: C/C(C=[NH:1])=C(\CF)[NH2:2]
product: C/C(=C/[NH2:1])C(CF)=[NH:2]
bonds: broken N2–H3; formed N1–H3
barrier: 1.54 ± 0.02 eV

reactant: C/C(=N/[CH:2](O)[O:1]C)[SH:3]
product: CC(/N=[CH:2]\O)=[S:3].C[OH:1]
bonds: broken O1–C2, S3–H4; formed O1–H4
barrier: 0.83 ± 0.02 eV

reactant: CO[CH:1](/N=C(/C)[SH:3])[OH:2]
product: CO/[CH:1]=N/C(C)=[S:3].[OH2:2]
bonds: broken C1–O2, S3–H4; formed O2–H4
barrier: 1.16 ± 0.02 eV

reactant: C/[C:4](S)=N/[CH:3](O)[O:2][CH3:1]
product: C[CH:4](S)/N=[CH:3]/O.[CH2:1]=[O:2]
bonds: broken C1–H5, O2–C3; formed C4–H5
barrier: 2.13 ± 0.02 eV

reactant: CC/C(C=[CH2:1])=C/[CH2:2]C
product: CCC(=C/[CH3:1])/C=[CH:2]/C
bonds: broken C2–H3; formed C1–H3
barrier: 1.68 ± 0.02 eV

reactant: C=C/[C:1](CC)=[CH:2]\[CH2:3]C
product: C=C[C@:1]1(CC)[CH2:2][C@H:3]1C
bonds: broken C3–H4; formed C1–C3, C2–H4
barrier: 3.11 ± 0.01 eV

reactant: C=[CH:1]/C(=C\[CH2:2][CH3:3])CC
product: C=[C:1]=C(C=[CH2:2])CC.[CH4:3]
bonds: broken C1–H4, C2–C3; formed C3–H4
barrier: 3.65 ± 0.09 eV

reactant: C=C/[C:1](=C\CC)[CH2:2][CH3:3]
product: C=C/[CH:1]=C/CC.[CH2:2]=[CH2:3]
bonds: broken C1–C2, C3–H4; formed C1–H4
barrier: 3.72 ± 0.09 eV

reactant: CCSC1=[N:1]C([SH:2])CCC1
product: CCSC1=[NH+:1]C([S-:2])CCC1
bonds: broken S2–H3; formed N1–H3
barrier: 1.32 ± 0.03 eV

reactant: SC1CCCC([S:3][CH2:2][CH3:1])=[N:4]1
product: SC1CCCC(=[S:3])[NH:4]1.[CH2:1]=[CH2:2]
bonds: broken C1–H5, C2–S3; formed N4–H5
barrier: 2.09 ± 0.03 eV

reactant: CCS[C:1]1=[N:2]C([SH:3])CCC1
product: CCS[C@H:1]1CCC[C@H]2[N:2]1[S:3]2
bonds: broken S3–H4; formed C1–H4, N2–S3
barrier: 3.21 ± 0.09 eV

reactant: CCSC1=N[CH:1]([SH:2])[CH2:3]CC1
product: CCS/C(CC[CH3:3])=N/[CH:1]=[S:2]
bonds: broken C1–C3, S2–H4; formed C3–H4
barrier: 3.49 ± 0.03 eV

reactant: C[C@H](F)[C@:1]1(N)N[O:2]1
product: CC(F)/[C:1](N)=[NH+]/[O-:2]
bonds: broken C1–O2
barrier: 1.56 ± 0.02 eV

reactant: C[C@H](F)[C@:1]1(N)[NH:2][O:3]1
product: CC(F)/[C:1](N)=[N:2]\[OH:3]
bonds: broken C1–O3, N2–H4; formed O3–H4
barrier: 2.20 ± 0.02 eV

reactant: CSC1(C)[NH:1][PH:2]1.C[C@@H]1[O:3][C@H:4]1CO
product: CS[C@]1(C)[NH:1][C@@H:4](CO)[C@H](C)[O:3][PH:2]1
bonds: broken N1–P2, O3–C4; formed N1–C4, P2–O3
barrier: 2.07 ± 0.04 eV

reactant: CC(C)[C:4]1=C([CH2:3][O:2][CH3:1])C1
product: CC(C)[CH:4]1CC1=[CH2:3].[CH2:1]=[O:2]
bonds: broken C1–H5, O2–C3; formed C4–H5
barrier: 1.95 ± 0.02 eV

reactant: C[O:1][CH2:2]C1=C([CH:3](C)C)C1
product: C[C:3](C)=C1CC1=[CH2:2].C[OH:1]
bonds: broken O1–C2, C3–H4; formed O1–H4
barrier: 2.82 ± 0.02 eV

reactant: C#CN(C)[C:1]1([SiH3:2])C[O:3]1
product: C#CN(C)[C:1]C[O:3][SiH3:2]
bonds: broken C1–Si2, C1–O3; formed Si2–O3
barrier: 0.88 ± 0.03 eV

reactant: CN(C#[CH:1])C1([SiH3:2])CO1
product: CN1[C][CH2:1][SiH2:2]C12CO2
bonds: broken Si2–H3; formed C1–Si2, C1–H3
barrier: 1.68 ± 0.02 eV

reactant: C#CN(C)[C:1]1([SiH3:2])C[O:3]1
product: C#CN(C)[C:1](C[OH:3])=[SiH2:2]
bonds: broken C1–O3, Si2–H4; formed O3–H4
barrier: 2.05 ± 0.02 eV

reactant: C[N:2](C#[CH:1])[C:3]1([SiH3])[CH2:4][O:5]1
product: C[N:2]=C=[CH:1][O:5][C:3]([SiH3])=[CH2:4]
bonds: broken N2–C3, C4–O5; formed C1–O5
barrier: 2.77 ± 0.02 eV

reactant: CC(Cl)[C:3](S)=[S:4].F/C([OH:1])=[CH:2]/CS
product: C[C@H](Cl)[C@@H:3](S)[S:4][C@H:2](CS)C(F)=[O:1]
bonds: broken O1–H5; formed C2–S4, H5–C3
barrier: 1.06 ± 0.04 eV

reactant: C[CH:3](Cl)C(S)=[S:4].O/[C:1](F)=[CH:2]\CS
product: C/[C:3](Cl)=C(/S)[S:4][C:1](O)(F)[CH2:2]CS
bonds: broken C3–H5; formed C1–S4, C2–H5
barrier: 1.27 ± 0.04 eV

reactant: CC(Cl)C(=[S:3])[SH:4].O/[C:1](F)=[CH:2]\CS
product: C[C@H](Cl)C([S:3][C@H:2](CS)[C@@H:1](O)F)=[S:4]
bonds: broken S4–H5; formed C1–H5, C2–S3
barrier: 1.40 ± 0.04 eV

reactant: CC(C)([C:2]#C[CH3:1])[C:3]#[C:4]Br
product: CC1(C)[C:2](=C=[CH2:1])/[C:3]1=[CH:4]/Br
bonds: broken C1–H5; formed C2–C3, C4–H5
barrier: 2.08 ± 0.03 eV